Substituent effects on [R]C1CO1 with hydrogen cyanide, calculated (electronic energies, gas phase; relative to separate molecules; closed-shell steps only; lowest routes found; machine-learned potential)

R = cyclobutyl: C#N.C1CC(C2CO2)C1 → N#CC(CO)C1CCC1

barrier, eV
C#N.SC1CO1 → N#CC(S)CO: 1.71 ± 0.02
C#N.N#CCC1CO1 → N#CCC(C#N)CO: 2.69 ± 0.02
C#N.OCC1CO1 → N#CC(CO)CO: 2.27 ± 0.02
C#N.ClCC1CO1 → N#CC(CO)CCl: 2.44 ± 0.02
C#N.c1ccc(OC2CO2)cc1 → N#CC(CO)Oc1ccccc1: 1.69 ± 0.04
C#N.C1CC(C2CO2)C1 → N#CC(CO)C1CCC1: 2.12 ± 0.03
C#N.CC(C)C1CO1 → CC(C)C(C#N)CO: 2.22 ± 0.02
C#N.N#CC1CO1 → N#CC(C#N)CO: 2.78 ± 0.02
C#N.ClC1CO1 → N#CC(Cl)CO: 2.52 ± 0.02
C#N.FC(F)(F)OC1CO1 → N#CC(CO)OC(F)(F)F: 2.24 ± 0.03
C#N.OCCC1CO1 → N#CC(CO)CCO: 2.29 ± 0.02
C#N.C1CO1 → N#CCCO: 2.56 ± 0.02
C#N.FC1CO1 → N#CC(F)CO: 2.61 ± 0.02